Calculated reaction path (gas phase, no zero-point energy; ±0.8 kcal/mol)

CC(C)[C@]1(C)N=CN[C@H]1C → C/C=[NH+]\[CH-]/N=C(\C)C(C)C (ring opening)

Start (Å)
C 0.5 -2.1 1.3
C 0.7 -1.2 0.1
C 0.5 -1.9 -1.2
C -0.2 0.1 0.3
C -0.2 0.7 1.7
N -1.6 -0.4 0.1
C -2.2 0.6 -0.7
N -1.4 1.6 -1.0
C 0.0 1.1 -0.8
C 1.0 2.3 -0.5
H 0.9 -1.7 2.2
H 1.2 -3.0 1.1
H -0.5 -2.5 1.4
H 1.7 -0.8 0.1
H 1.2 -2.8 -1.2
H 0.7 -1.3 -2.1
H -0.5 -2.3 -1.2
H -0.8 1.6 1.7
H -0.6 -0.0 2.4
H 0.8 0.9 2.0
H -3.2 0.6 -0.9
H -1.6 2.1 -1.9
H 0.4 0.6 -1.7
H 2.0 1.9 -0.2
H 0.6 2.8 0.4
H 1.1 2.9 -1.3

Saddle point (Å), 69.5 kcal/mol above the start
C -0.1 -2.6 1.6
C 0.6 -1.8 0.5
C 0.5 -2.5 -0.8
C -0.0 -0.4 0.4
C 0.5 0.6 1.4
N -1.2 -0.3 -0.2
C -1.8 0.7 -0.8
N -1.3 1.7 -1.5
C 0.0 2.2 -1.6
C 0.7 3.0 -0.5
H -0.1 -2.1 2.6
H 0.4 -3.6 1.7
H -1.1 -2.7 1.3
H 1.6 -1.6 0.8
H 1.0 -3.5 -0.8
H 1.0 -1.9 -1.6
H -0.5 -2.7 -1.1
H -0.2 1.5 1.5
H 0.6 0.1 2.3
H 1.5 1.0 1.1
H -2.9 0.6 -1.0
H -1.9 2.0 -2.2
H 0.2 2.6 -2.6
H 1.6 2.5 -0.1
H 0.1 3.2 0.3
H 1.1 3.9 -0.9

Product (Å), 49.9 kcal/mol from the start
C -0.3 -2.1 2.0
C 0.6 -1.4 1.0
C 1.2 -2.3 -0.1
C -0.2 -0.2 0.4
C -0.3 1.0 1.2
N -0.9 -0.4 -0.6
C -1.7 0.5 -1.2
N -1.3 1.8 -1.4
C -0.1 2.4 -1.4
C 1.1 1.6 -1.5
H -0.7 -1.5 2.8
H 0.3 -2.9 2.5
H -1.1 -2.6 1.5
H 1.4 -0.9 1.5
H 1.8 -3.1 0.4
H 1.8 -1.7 -0.8
H 0.3 -2.7 -0.7
H -1.4 1.3 1.4
H 0.1 0.9 2.2
H 0.1 1.9 0.7
H -2.6 0.2 -1.7
H -2.1 2.4 -1.7
H -0.1 3.5 -1.6
H 1.0 0.8 -2.4
H 1.4 1.0 -0.7
H 2.0 2.2 -1.8

Changing bonds at start, saddle and product (Å; atoms numbered as listed): C4–C9 1.56, 3.28, 3.17